Lowest calculated barriers found (gas phase, no zero-point energy; products apart; closed-shell steps only)

COCC1CCC1
→ C=C.C=CCOC: barrier 287 ± 8 kJ/mol, reaction energy 98 ± 1 kJ/mol
→ C=C1CCC1.CO: barrier 319 ± 1 kJ/mol, reaction energy 72 ± 1 kJ/mol
→ C=CC(C)COC: barrier 327 ± 8 kJ/mol, reaction energy -18 ± 1 kJ/mol
→ C=C(CC)COC: barrier 328 ± 8 kJ/mol, reaction energy -23 ± 1 kJ/mol
→ C=CCCCOC: barrier 329 ± 8 kJ/mol, reaction energy -16 ± 1 kJ/mol
→ CC/C=C/COC: barrier 332 ± 8 kJ/mol, reaction energy -18 ± 1 kJ/mol
→ COC1CCCC1: barrier 378 ± 2 kJ/mol, reaction energy -87 ± 1 kJ/mol

CS[C@H]1CC[C@@H]1C(C)C
→ C=CC(C)C.C=CSC: barrier 264 ± 9 kJ/mol, reaction energy 92 ± 3 kJ/mol
→ CC/C(=C/C(C)C)SC: barrier 337 ± 9 kJ/mol, reaction energy -14 ± 3 kJ/mol

C=CC[C@H]1CC[C@@H]1Cl
→ C=CCC1=CCC1.Cl: barrier 253 ± 2 kJ/mol, reaction energy 96 ± 2 kJ/mol
→ C=CC.ClC1=CCC1: barrier 264 ± 2 kJ/mol, reaction energy 117 ± 2 kJ/mol
→ C=CCC=C.C=CCl: barrier 309 ± 9 kJ/mol, reaction energy 108 ± 2 kJ/mol
→ C=CCC(C=C)CCl: barrier 332 ± 2 kJ/mol, reaction energy -3 ± 2 kJ/mol
→ C=CCCC(Cl)C=C: barrier 336 ± 2 kJ/mol, reaction energy -8 ± 2 kJ/mol
→ Cl[C@]12CCC[C@H]1CC2: barrier 413 ± 2 kJ/mol, reaction energy -80 ± 2 kJ/mol